Calculated reaction energies (gas phase, electronic energies; reactants and products apart; closed-shell steps only)

reactant: CN(C)CC[PH2:3].N[NH:1][N:2]=O
product: CN(C)CC[PH:3][NH:1]N.O=[NH:2]
bonds: broken N1–N2, P3–H4; formed N1–P3, N2–H4
reaction energy: +42 ± 9 kJ/mol

---

reactant: C=C(C)[CH:3]=[CH2:4].N[c:1]1cc[cH:2][nH]1
product: C=C(C)[C@H:3]1[C@@:1]2(N)C=C[C@H:2](N2)[CH2:4]1
bonds: formed C1–C3, C2–C4
reaction energy: -12 ± 3 kJ/mol

reactant: CC(C=[CH2:4])=[CH2:3].Nc1c[cH:1][cH:2][nH]1
product: CC1=C[CH2:4][C@@H:1]2C=C(N)N[C@@H:2]2[CH2:3]1
bonds: formed C1–C4, C2–C3
reaction energy: -94 ± 3 kJ/mol

reactant: C=C(C)[CH:3]=[CH2:4].c1c[cH:1]c([NH2:2])[nH]1
product: C=C(C)[CH2:3][CH2:4][CH:1]1C=CNC1=[NH:2]
bonds: broken N2–H5; formed C1–C4, H5–C3
reaction energy: -57 ± 3 kJ/mol

---

reactant: C=C[C@@:1]1(F)[CH2:2][O:3][C@@H:4]1F
product: C=C[C:1](F)=[CH2:2].F[CH:4]=[O:3]
bonds: broken C1–C4, C2–O3
reaction energy: -31 ± 2 kJ/mol

reactant: C=C[C@@:1]1(F)[CH2:2][O:3][C@@H:4]1F
product: C=C/[C:1](F)=[CH:4]/F.[CH2:2]=[O:3]
bonds: broken C1–C2, O3–C4
reaction energy: +77 ± 2 kJ/mol

reactant: C=C[C@:1]1([F:2])[C@@H](F)O[CH2:3]1
product: C=C[C:1]1=[CH:3]OC1F.[FH:2]
bonds: broken C1–F2, C3–H4; formed F2–H4
reaction energy: +67 ± 2 kJ/mol